Isomers, calculated energies in kJ/mol (gas phase, no zero-point energy; best shapes found; from a machine-learned potential)

CC1(O)CCC(=O)C1(C)C  0
C[C@@H]1[C@H](O)CC(=O)C1(C)C  13 ± 2
CCC(=O)C(C)(C)C(C)=O  23 ± 2
CC1(O)CC=C(O)C1(C)C  51 ± 2
CC(=O)CCC(O)=C(C)C  58 ± 2
CC1(C)[C@@](C)(O)[C@H]2C[C@]21O  183 ± 2

BSC(C#CC#N)NCO  0
BSC1/C(=C/C#N)N1CO  9 ± 3
BSC(C#CC=N)/N=C/O  17 ± 3
BSC(C#CC=N)/N=C\O  34 ± 3
BSC1C(=C=C=N)N1CO  167 ± 3
B/[S+]=C/C(=C=C=N)[N-]CO  232 ± 9